Lowest calculated barriers found (gas phase, electronic energies; reactants and products apart; from a machine-learned potential)

Reactant: CC(=O)NC1=CCC1.CO
Product: COC(C)(O)NC1=CCC1
Reaction energy: 0.06 ± 0.03 eV
Barrier: 1.59 ± 0.03 eV

Reactant: CC(=O)NC1=CCC1.CO
Product: COC1(NC(C)=O)CCC1
Reaction energy: -0.94 ± 0.03 eV
Barrier: 2.06 ± 0.03 eV

* * *

Reactant: CN=[N+]=[N-].CSC1=CCC1
Product: CS[C@]12CC[C@H]1N=NN2C
Reaction energy: -1.40 ± 0.03 eV
Barrier: 0.90 ± 0.03 eV

Reactant: CN=[N+]=[N-].CSC1=CCC1
Product: CS[C@]12CC[C@H]1N(C)N=N2
Reaction energy: -1.35 ± 0.03 eV
Barrier: 0.94 ± 0.03 eV

Reactant: CN=[N+]=[N-].CSC1=CCC1
Product: C/N=N/[N-]CCC=C=[S+]C
Reaction energy: 2.16 ± 0.09 eV
Barrier: 3.38 ± 0.09 eV

* * *

Reactant: CN=[N+]=[N-].FC(F)(F)C1=CCC1
Product: CN1N=N[C@H]2CC[C@]21C(F)(F)F
Reaction energy: -1.45 ± 0.04 eV
Barrier: 0.73 ± 0.04 eV

Reactant: CN=[N+]=[N-].FC(F)(F)C1=CCC1
Product: CN1N=N[C@]2(C(F)(F)F)CC[C@H]12
Reaction energy: -1.46 ± 0.04 eV
Barrier: 0.74 ± 0.04 eV

Reactant: CN=[N+]=[N-].FC(F)(F)C1=CCC1
Product: CN1[C@H]2CC[C@]21C(F)(F)F.N#N
Reaction energy: -2.38 ± 0.04 eV
Barrier: 1.39 ± 0.04 eV

* * *

Reactant: CN=[N+]=[N-].N#CC1=CCC1
Product: CN1N=N[C@]2(C#N)CC[C@H]12
Reaction energy: -1.24 ± 0.03 eV
Barrier: 0.76 ± 0.03 eV

Reactant: CN=[N+]=[N-].N#CC1=CCC1
Product: C/N=N/N1[C@H]2CC[C@]21C#N
Reaction energy: 0.17 ± 0.03 eV
Barrier: 1.39 ± 0.03 eV

* * *

Reactant: C1=CCC1.CN=[N+]=[N-]
Product: CN1N=N[C@H]2CC[C@H]21
Reaction energy: -1.46 ± 0.02 eV
Barrier: 0.78 ± 0.02 eV

Reactant: C1=CCC1.CN=[N+]=[N-]
Product: CN[N+](=[N-])C1C=CC1
Reaction energy: 0.67 ± 0.02 eV
Barrier: 2.55 ± 0.02 eV

Reactant: C1=CCC1.CN=[N+]=[N-]
Product: C[C@H]1CC[C@H]1N=[N+]=[N-]
Reaction energy: -1.42 ± 0.02 eV
Barrier: 2.98 ± 0.02 eV

* * *

Reactant: COO.NCC1=CCC1
Product: CO.[O-][NH2+]CC1=CCC1
Reaction energy: -0.17 ± 0.03 eV
Barrier: 1.70 ± 0.03 eV

Reactant: COO.NCC1=CCC1
Product: COOC1(CN)CCC1
Reaction energy: -1.16 ± 0.03 eV
Barrier: 1.79 ± 0.03 eV

Reactant: COO.NCC1=CCC1
Product: COO[C@H]1CC[C@@H]1CN
Reaction energy: -1.08 ± 0.03 eV
Barrier: 2.23 ± 0.03 eV

* * *

Reactant: COO.NC(=O)C1=CCC1
Product: COOC(N)(O)C1=CCC1
Reaction energy: 0.01 ± 0.03 eV
Barrier: 1.39 ± 0.03 eV

* * *

Reactant: C=COC.N#Cc1ccc(C2=CCC2)cc1
Product: COCCC1CC=C1c1ccc(C#N)cc1
Reaction energy: -0.94 ± 0.05 eV
Barrier: 1.44 ± 0.05 eV

Reactant: C=COC.N#Cc1ccc(C2=CCC2)cc1
Product: C=C(OC)C1C=C(C2=CCC2)C=CC1=C=N
Reaction energy: 1.28 ± 0.05 eV
Barrier: 3.84 ± 0.05 eV